Calculated reaction path (gas phase, no zero-point energy; ±0.7 kcal/mol)

O=COC1=C2CC2C1 → O=C[C@@]12C[C@@H]1CC2=O ([1,3] shift of a group)

Reactant (Å):
O -2.63 -2.66 -0.32
C -1.64 -2.01 -0.35
O -1.67 -0.67 -0.06
C -0.48 -0.03 0.12
C 0.71 -0.64 0.43
C 1.77 0.44 0.78
C 1.14 0.98 -0.39
C -0.31 1.40 -0.22
H -0.63 -2.35 -0.61
H 2.79 0.09 0.69
H 1.57 0.94 1.72
H 1.52 0.78 -1.38
H -0.80 1.71 -1.14
H -0.48 2.11 0.58

Transition state (Å), 14.0 kcal/mol above it:
O -1.46 -2.85 0.22
C -0.98 -1.97 -0.41
O -1.75 -0.53 -0.45
C -0.79 0.15 0.09
C 0.31 -0.64 0.46
C 1.48 0.21 0.89
C 0.94 0.79 -0.35
C -0.36 1.55 -0.15
H -0.51 -2.00 -1.39
H 2.43 -0.29 0.82
H 1.37 0.81 1.78
H 1.34 0.60 -1.33
H -0.79 2.01 -1.04
H -0.36 2.22 0.70

Product (Å), at -53.4 kcal/mol:
O 1.02 -2.61 -0.29
C 0.00 -1.97 -0.35
O -2.41 0.21 -0.27
C -1.23 0.38 -0.13
C -0.10 -0.57 0.08
C 0.90 0.03 1.07
C 0.87 0.63 -0.27
C -0.31 1.59 -0.39
H -0.92 -2.40 -0.76
H 1.71 -0.66 1.28
H 0.51 0.58 1.91
H 1.68 0.53 -0.97
H -0.49 1.97 -1.39
H -0.34 2.40 0.33

Changing bonds at start, saddle and product (Å; atoms numbered as listed): C2–O3 1.38, 1.63, 3.25; C2–C5 2.83, 2.05, 1.47


CO/C(O)=C(\C)C(P)N=N → COC(O)/C(C)=C/P.N#N (loss of nitrogen)

Reactant (Å):
C -0.21 -1.52 2.86
O 0.61 -0.85 1.89
C 0.14 -0.82 0.64
O -0.55 -1.94 0.31
C 0.41 0.21 -0.20
C 1.09 1.45 0.31
C 0.00 0.08 -1.63
P 1.12 1.04 -2.79
N -1.43 0.44 -1.96
N -2.15 0.87 -1.05
H -0.22 -2.60 2.68
H -1.23 -1.14 2.83
H 0.24 -1.30 3.82
H -1.04 -1.79 -0.50
H 2.06 1.59 -0.16
H 1.23 1.40 1.38
H 0.49 2.34 0.08
H 0.10 -0.95 -1.99
H 0.59 2.32 -2.51
H 0.30 0.85 -3.92
H -1.63 0.89 -0.15

Transition state (Å), 12.3 kcal/mol above it:
C -0.67 -1.18 2.79
O 0.34 -0.66 1.93
C 0.07 -0.74 0.61
O -0.49 -1.94 0.28
C 0.69 0.11 -0.29
C 1.32 1.37 0.22
C 0.35 -0.01 -1.66
P 1.16 1.05 -2.90
N -1.57 0.53 -1.66
N -2.05 0.53 -0.58
H -0.74 -2.26 2.70
H -1.64 -0.73 2.56
H -0.36 -0.91 3.79
H -0.61 -1.98 -0.67
H 2.25 1.57 -0.32
H 1.55 1.28 1.28
H 0.67 2.23 0.08
H 0.15 -1.00 -2.06
H 0.60 2.28 -2.49
H 0.19 0.84 -3.91
H -1.28 0.21 0.23

Product (Å), at -56.1 kcal/mol:
C -0.21 -1.26 2.90
O 0.49 -0.66 1.84
C -0.29 -0.48 0.70
O -0.64 -1.74 0.19
C 0.52 0.37 -0.26
C 0.93 1.70 0.28
C 0.79 -0.08 -1.49
P 1.80 0.79 -2.74
N -2.74 0.53 -2.76
N -2.66 -0.14 -1.89
H -0.53 -2.28 2.64
H -1.09 -0.67 3.17
H 0.47 -1.29 3.75
H -1.49 -1.65 -0.26
H 1.51 2.27 -0.44
H 1.52 1.57 1.18
H 0.05 2.30 0.55
H 0.47 -1.08 -1.75
H 1.10 2.02 -2.77
H 1.14 0.27 -3.87
H -1.21 0.07 0.97

Bond lengths, start to saddle to product (Å; atoms in order): C7–N9 1.51, 2.00, 3.79; N10–H21 1.04, 1.16, 3.21; C3–H21 2.58, 1.70, 1.10


N#Cc1ccc([C@@H]2O[C@H]2CCO)cc1 → N#Cc1ccc(C(O)/C=C/CO)cc1

Reactant (Å):
C -0.14 0.84 -0.42
O 0.72 0.59 -1.54
C 1.30 0.63 -0.23
C -1.13 -0.21 -0.09
C -2.18 0.09 0.78
C -3.10 -0.88 1.14
C -2.98 -2.17 0.61
C -3.93 -3.18 0.97
N -4.70 -3.99 1.27
C -1.94 -2.47 -0.27
C -1.02 -1.49 -0.62
C 2.25 1.76 0.04
C 3.58 1.55 -0.66
O 4.49 2.60 -0.41
H -0.50 1.86 -0.35
H 1.60 -0.35 0.13
H -2.28 1.09 1.18
H -3.91 -0.65 1.81
H -1.86 -3.47 -0.68
H -0.22 -1.71 -1.31
H 1.80 2.69 -0.31
H 2.42 1.85 1.11
H 4.06 0.64 -0.29
H 3.42 1.41 -1.73
H 4.17 3.39 -0.85

Transition state (Å), 63.3 kcal/mol above it:
C -0.04 0.95 -0.17
O 0.41 1.13 -1.49
C 1.37 0.59 0.11
C -1.08 -0.12 -0.02
C -2.08 0.00 0.94
C -3.04 -0.99 1.09
C -3.00 -2.11 0.28
C -3.99 -3.14 0.43
N -4.78 -3.98 0.55
C -2.00 -2.24 -0.70
C -1.06 -1.24 -0.84
C 2.28 1.65 0.18
C 3.76 1.44 0.02
O 4.40 2.58 -0.54
H -0.36 1.87 0.33
H 1.66 -0.43 -0.13
H -2.12 0.89 1.57
H -3.82 -0.89 1.83
H -1.99 -3.12 -1.33
H -0.30 -1.31 -1.62
H 1.58 1.76 -0.98
H 1.96 2.53 0.75
H 4.24 1.30 0.99
H 3.94 0.55 -0.58
H 3.99 2.76 -1.39

Product (Å), at -8.2 kcal/mol:
C 0.04 1.03 -0.92
O 0.17 1.08 -2.33
C 1.37 0.79 -0.27
C -0.93 -0.08 -0.57
C -1.41 -0.18 0.73
C -2.27 -1.19 1.10
C -2.66 -2.14 0.15
C -3.55 -3.21 0.52
N -4.27 -4.06 0.83
C -2.18 -2.06 -1.16
C -1.32 -1.03 -1.52
C 1.92 1.63 0.60
C 3.24 1.40 1.27
O 4.15 2.47 1.05
H -0.38 1.97 -0.54
H 1.87 -0.13 -0.54
H -1.11 0.56 1.47
H -2.65 -1.26 2.11
H -2.49 -2.79 -1.89
H -0.95 -0.95 -2.53
H 0.84 1.72 -2.53
H 1.42 2.56 0.86
H 3.12 1.34 2.35
H 3.67 0.45 0.93
H 4.29 2.55 0.11

Changing bonds at start, saddle and product (Å; atoms numbered as listed): O2–C3 1.43, 1.94, 2.41; C12–H21 1.09, 1.35, 3.32; O2–H21 2.65, 1.42, 0.96